Lowest calculated barriers found (electronic energies, gas phase; products apart; from a machine-learned potential, ±0.04 eV)

From COP(=O)(OC)O[C@@H]1CCC[C@@H]1Br

| product | barrier (eV) | reaction energy (eV) |
|---|---|---|
| BrC1C=CCC1.COP(=O)(O)OC | 1.98 | 0.58 |